Isomers, calculated energies in kcal/mol (gas phase, no zero-point energy; best shapes found)

O=CC1=C(Cl)CCCS1 < CC1CSC(C=O)=C1Cl < O/C=C1/SCCC=C1Cl < C=CC/C(Cl)=C(\S)C=O < C=CCC(Cl)C(=S)C=O
0.0, 0.8 ± 0.6, 6.8 ± 0.6, 19.9 ± 0.6, 23.8 ± 0.6

---

C1=C[C@H]2[SiH2][C@@H]12 < [SiH3]C=C1C=C1 < [SiH3][C@@H]1C2=C[C@@H]21
0.0, 11.5 ± 0.4, 34.5 ± 0.3

---

CN(C(=O)O)C(F)C=N < CN1C(=O)ONCC1F < C/N=C/CNOC(=O)F < C/N=C(\F)CNOC=O < CN1C(=O)[NH+]([O-])CC1F < CN1[C@@H](F)CN2O[C@]21O
0.0, 29.3 ± 0.6, 45.5 ± 0.6, 48.2 ± 0.6, 53.5 ± 0.6, 55.5 ± 0.6

---

N#CC(CO)C(F)F < N=C1OCC1C(F)F < N#C[C@@H](F)[C@H](F)CO < N=C=C(CO)C(F)F
0.0, 10.4 ± 0.6, 10.9 ± 0.6, 23.9 ± 0.6

---

O=C1C=CO[C@@H]2C[C@H]12 < C#C/C(O)=C/CC=O < C#C/C(O)=C\CC=O < O=C/C=C(\O)C1C=C1 < OC1=C=CO[C@@H]2C[C@H]12
0.0, 24.9 ± 0.3, 26.5 ± 0.3, 29.5 ± 0.3, 47.8 ± 0.3

---

N#CC(CCC=O)c1ccc(Cl)cc1 < N#CC(/C=C\CO)c1ccc(Cl)cc1 < N#C[C@@H](C[C@@H]1CO1)c1ccc(Cl)cc1
0.0, 13.6 ± 1.0, 20.2 ± 1.0

---

CC(=O)NC(C#N)CCF < C[C@@]1(O)N[C@@H](C#N)C[C@@H]1F < C=C1NC(CCF)C(=N)O1 < C=C(O)NC(C#N)CCF
0.0, 5.6 ± 0.7, 18.2 ± 0.7, 24.1 ± 0.7

---

C#CCC(C)C#N < C#C/C=N\C=C/C < CC1=C=NC=CC1 < C=C=CN=C=CC < C#CCC1(C)C=N1 < CC1CC#CC1=N
0.0, 22.1 ± 0.5, 28.6 ± 0.5, 32.0 ± 0.5, 41.9 ± 0.5, 58.0 ± 0.5

---

C#CCC(O)=C=NCC < C#C/C=C\[C]N(O)CC < C#CCC#CN(O)CC
0.0, 41.8 ± 0.7, 44.5 ± 0.6

---

C=C/N=C(/C)C(=O)CC=O < CC1=C(OCC#N)CCO1 < C=C=NC1(C)OCCC1=O < C=C=NC(C)(O)C(=O)C=C < C=C=NC(=C)C(=O)CCO
0.0, 0.1 ± 0.7, 0.4 ± 0.7, 7.3 ± 0.7, 12.6 ± 0.7